Loss of methane: 6 computed examples (gas phase, electronic energies; products apart, ions in contact; closed-shell steps only; ±0.02 eV)

reaction energy in eV
C[S+]=C(C)C → C.C=C=[S+]C: 1.97
CCC[C@@H](O)[C@](C)(O)OC → C.CCCC(O)C(=O)OC: -0.11
CCc1ncoc1C → C.C=c1ncoc1=C: 1.40
CC#CNC(C)C → C.CC#C/N=C\C: 0.64
C[C@@H](O)[C@H](C)N(C)S → C.CC(C=O)N(C)S: 0.49
CCCB(C)N=C(C)C → C.C=CB(C)N=C(C)C: 0.82